Computed reactions and their energies (gas phase, electronic energies; reactants and products apart)

# CC1CC2=C1CCCO2
  C=C1OCCC/C1=C\C   energy change -0.28 ± 0.02 eV
  C=C.C=C1C(=O)CC1C   energy change 0.94 ± 0.02 eV
  C=CC[C@H]1C(=O)C[C@@H]1C   energy change -0.20 ± 0.02 eV
  C=CCC1=C(O)CC1C   energy change 0.37 ± 0.02 eV
  C.C1=CC2=C1CCCO2   energy change 2.56 ± 0.02 eV


# CC(=O)OC(CC1CC1)c1cccs1
  C(=C/C1CC1)/c1cccs1.CC(=O)O   energy change 0.52 ± 0.04 eV
  C=CCCC(OC(C)=O)c1cccs1   energy change -0.29 ± 0.04 eV


# FC1=CON1.N=C(Cl)OCBr
  Cl.N=C(OCBr)N1OC=C1F   energy change -0.23 ± 0.03 eV
  F[C@H]1NO[C@@H]1/N=C(\Cl)OCBr   energy change -1.34 ± 0.03 eV